Loss of hydrogen fluoride: 10 computed examples (gas phase, no zero-point energy; products apart; closed-shell steps only; from a machine-learned potential, ±0.03 eV)

(barrier, reaction energy; eV)
O[C@]1(F)CCCC[C@@H]1Br>>F.O=C1CCCCC1Br  2.31  +0.56
CC(C)(O)O/C(O)=C/F>>CC(C)(O)OC=C=O.F  2.35  +0.62
CN(C)C(C)(F)Cl>>C=C(Cl)N(C)C.F  1.84  +0.89
CN(N)C1(F)CCOC1>>C[N+](=N)[C-]1CCOC1.F  1.20  +1.30
C=C/C(=C/COC)CF>>C=CC(=C)/C=C/OC.F  3.22  +0.21
CC1=C(O)C1F>>CC1=CC1=O.F  1.39  -0.03
CC[C@]1(F)NCC[C@]1(N)Br>>C/C=C1\NCCC1(N)Br.F  1.29  +0.60
O=C1SCC1(F)Cl>>F.O=C1SC=C1Cl  3.27  +0.85
COC(F)(C=O)C(C)(C)F>>C=C(C)C(F)(C=O)OC.F  2.73  +0.77
CCC1(F)NCC(=S)C1=O>>CCC1=NCC(=S)C1=O.F  1.77  +0.33